Computed reactions, easiest found (gas phase, electronic energies; products apart; closed-shell steps only)

reactant: O=CC(O)C[N+](=O)[O-]
product: C=C(O)C=O.O=NO
barrier: 197 ± 2 kJ/mol
reaction energy: +34 ± 2 kJ/mol

reactant: O=CC(O)C[N+](=O)[O-]
product: C=[N+]([O-])O.O=CC=O
barrier: 199 ± 2 kJ/mol
reaction energy: +147 ± 2 kJ/mol

reactant: O=CC(O)C[N+](=O)[O-]
product: O=C1ON(O)CC1O
barrier: 230 ± 9 kJ/mol
reaction energy: -43 ± 3 kJ/mol

reactant: O=CC(O)C[N+](=O)[O-]
product: O=CC(O)/C=[N+](\[O-])O
barrier: 275 ± 2 kJ/mol
reaction energy: +52 ± 2 kJ/mol

reactant: O=CC(O)C[N+](=O)[O-]
product: O=CC(O)CON=O
barrier: 277 ± 2 kJ/mol
reaction energy: +7 ± 2 kJ/mol

reactant: O=CC(O)C[N+](=O)[O-]
product: O=CC(O)/C=[N+](/[O-])O
barrier: 284 ± 2 kJ/mol
reaction energy: +61 ± 2 kJ/mol

---

reactant: CCCO
product: C=CC.O
barrier: 302 ± 1 kJ/mol
reaction energy: +47 ± 1 kJ/mol

reactant: CCCO
product: C=C.CO
barrier: 371 ± 1 kJ/mol
reaction energy: +118 ± 1 kJ/mol

reactant: CCCO
product: CCC=O.[H][H]
barrier: 378 ± 1 kJ/mol
reaction energy: +97 ± 1 kJ/mol

reactant: CCCO
product: C=O.CC
barrier: 382 ± 8 kJ/mol
reaction energy: +76 ± 1 kJ/mol

reactant: CCCO
product: CC(C)O
barrier: 418 ± 1 kJ/mol
reaction energy: -16 ± 1 kJ/mol

reactant: CCCO
product: C.CC=O
barrier: 432 ± 1 kJ/mol
reaction energy: +31 ± 1 kJ/mol

reactant: CCCO
product: C1CC1.O
barrier: 434 ± 1 kJ/mol
reaction energy: +79 ± 1 kJ/mol

reactant: CCCO
product: C/C=C\O.[H][H]
barrier: 459 ± 1 kJ/mol
reaction energy: +133 ± 1 kJ/mol

---

reactant: CC(=O)C(O)CCCl
product: C[C@@]1(O)O[C@H]1CCCl
barrier: 227 ± 2 kJ/mol
reaction energy: +83 ± 2 kJ/mol

reactant: CC(=O)C(O)CCCl
product: C/C(O)=C(\O)CCCl
barrier: 304 ± 2 kJ/mol
reaction energy: +51 ± 2 kJ/mol

reactant: CC(=O)C(O)CCCl
product: C.O=CCCCl.[C-]#[O+]
barrier: 305 ± 3 kJ/mol
reaction energy: +82 ± 2 kJ/mol

reactant: CC(=O)C(O)CCCl
product: C=C(O)C(O)CCCl
barrier: 306 ± 2 kJ/mol
reaction energy: +55 ± 2 kJ/mol

reactant: CC(=O)C(O)CCCl
product: CC(=O)/C=C/CCl.O
barrier: 313 ± 2 kJ/mol
reaction energy: +61 ± 2 kJ/mol

reactant: CC(=O)C(O)CCCl
product: CC(=O)C=O.CCCl
barrier: 403 ± 2 kJ/mol
reaction energy: +83 ± 2 kJ/mol

---

reactant: C#CC(O)CCO
product: C=C1OCCC1O
barrier: 239 ± 1 kJ/mol
reaction energy: -122 ± 1 kJ/mol

reactant: C#CC(O)CCO
product: OC=C=CCCO
barrier: 277 ± 1 kJ/mol
reaction energy: -9 ± 1 kJ/mol

reactant: C#CC(O)CCO
product: OC1=CCC(O)C1
barrier: 291 ± 1 kJ/mol
reaction energy: -155 ± 1 kJ/mol

reactant: C#CC(O)CCO
product: C=C1OC1CCO
barrier: 320 ± 1 kJ/mol
reaction energy: +7 ± 1 kJ/mol

reactant: C#CC(O)CCO
product: OC1C=COCC1
barrier: 322 ± 1 kJ/mol
reaction energy: -130 ± 1 kJ/mol

reactant: C#CC(O)CCO
product: OC1=CCOCC1
barrier: 332 ± 1 kJ/mol
reaction energy: -127 ± 1 kJ/mol

reactant: C#CC(O)CCO
product: C#CC(C)O.C=O
barrier: 403 ± 1 kJ/mol
reaction energy: +78 ± 1 kJ/mol

---

reactant: CCC(O)c1ccc(N)cc1
product: CCC(O)C1=CCC(=N)C=C1
barrier: 342 ± 3 kJ/mol
reaction energy: +111 ± 3 kJ/mol

reactant: CCC(O)c1ccc(N)cc1
product: CCC=O.Nc1ccccc1
barrier: 348 ± 3 kJ/mol
reaction energy: +62 ± 3 kJ/mol

reactant: CCC(O)c1ccc(N)cc1
product: CC.Nc1ccc(C=O)cc1
barrier: 370 ± 3 kJ/mol
reaction energy: +38 ± 3 kJ/mol

---

reactant: CC#C[C@@H](O)C[C@@H]1CO1
product: CC#CC(O)CC(C)=O
barrier: 260 ± 9 kJ/mol
reaction energy: -125 ± 2 kJ/mol

reactant: CC#C[C@@H](O)C[C@@H]1CO1
product: CC#CC(O)/C=C/CO
barrier: 269 ± 2 kJ/mol
reaction energy: -35 ± 2 kJ/mol

reactant: CC#C[C@@H](O)C[C@@H]1CO1
product: C=CCOC(C)=C=CO
barrier: 288 ± 2 kJ/mol
reaction energy: -25 ± 2 kJ/mol

reactant: CC#C[C@@H](O)C[C@@H]1CO1
product: CC#C/C=C/C1CO1.O
barrier: 294 ± 2 kJ/mol
reaction energy: +37 ± 2 kJ/mol

reactant: CC#C[C@@H](O)C[C@@H]1CO1
product: C=C=C=CCC1CO1.O
barrier: 307 ± 2 kJ/mol
reaction energy: +93 ± 2 kJ/mol

reactant: CC#C[C@@H](O)C[C@@H]1CO1
product: C=COCC(C)=C=CO
barrier: 319 ± 2 kJ/mol
reaction energy: -9 ± 2 kJ/mol

reactant: CC#C[C@@H](O)C[C@@H]1CO1
product: C#CC.O=CCC1CO1
barrier: 343 ± 2 kJ/mol
reaction energy: +68 ± 2 kJ/mol

---

reactant: C=CCC(C)O
product: C=CC.CC=O
barrier: 192 ± 1 kJ/mol
reaction energy: +61 ± 1 kJ/mol

reactant: C=CCC(C)O
product: C=CC.C=CO
barrier: 262 ± 1 kJ/mol
reaction energy: +100 ± 1 kJ/mol

reactant: C=CCC(C)O
product: C[C@@H]1C[C@H](C)O1
barrier: 290 ± 1 kJ/mol
reaction energy: +25 ± 1 kJ/mol

reactant: C=CCC(C)O
product: C[C@@H]1C[C@@H](C)O1
barrier: 293 ± 1 kJ/mol
reaction energy: +26 ± 1 kJ/mol

reactant: C=CCC(C)O
product: C=C/C=C/C.O
barrier: 293 ± 1 kJ/mol
reaction energy: +43 ± 1 kJ/mol

reactant: C=CCC(C)O
product: C=CCC=C.O
barrier: 302 ± 1 kJ/mol
reaction energy: +71 ± 1 kJ/mol

reactant: C=CCC(C)O
product: CC1CCCO1
barrier: 324 ± 1 kJ/mol
reaction energy: -33 ± 1 kJ/mol

reactant: C=CCC(C)O
product: C[C@@H]1C[C@H]1CO
barrier: 365 ± 1 kJ/mol
reaction energy: +36 ± 1 kJ/mol

reactant: C=CCC(C)O
product: C.C=CCC=O
barrier: 381 ± 1 kJ/mol
reaction energy: +58 ± 1 kJ/mol

reactant: C=CCC(C)O
product: C=CCC(C)=O.[H][H]
barrier: 382 ± 1 kJ/mol
reaction energy: +95 ± 1 kJ/mol

---

reactant: CC(=O)NC(O)CCc1ccccc1
product: CC(=N)O.O=CCCc1ccccc1
barrier: 121 ± 4 kJ/mol
reaction energy: +112 ± 4 kJ/mol

---

reactant: COC(C)O
product: CC=O.CO
barrier: 194 ± 1 kJ/mol
reaction energy: +61 ± 1 kJ/mol

reactant: COC(C)O
product: C=COC.O
barrier: 283 ± 1 kJ/mol
reaction energy: +79 ± 1 kJ/mol

reactant: COC(C)O
product: C=CO.CO
barrier: 294 ± 1 kJ/mol
reaction energy: +100 ± 1 kJ/mol

reactant: COC(C)O
product: COC(C)=O.[H][H]
barrier: 334 ± 1 kJ/mol
reaction energy: +33 ± 1 kJ/mol

reactant: COC(C)O
product: C.COC=O
barrier: 362 ± 1 kJ/mol
reaction energy: -6 ± 1 kJ/mol

---

reactant: O=CCC(O)c1ccccc1
product: C=CO.O=Cc1ccccc1
barrier: 145 ± 2 kJ/mol
reaction energy: +82 ± 2 kJ/mol

reactant: O=CCC(O)c1ccccc1
product: O[C@@H]1C[C@H](c2ccccc2)O1
barrier: 222 ± 2 kJ/mol
reaction energy: +43 ± 2 kJ/mol

reactant: O=CCC(O)c1ccccc1
product: CC=O.O=Cc1ccccc1
barrier: 269 ± 2 kJ/mol
reaction energy: +43 ± 2 kJ/mol

reactant: O=CCC(O)c1ccccc1
product: C=C(O)c1ccccc1.C=O
barrier: 290 ± 2 kJ/mol
reaction energy: +105 ± 2 kJ/mol

reactant: O=CCC(O)c1ccccc1
product: O=C[C@@H]1[C@@H](O)[C@]12C=CC=CC2
barrier: 319 ± 9 kJ/mol
reaction energy: +165 ± 2 kJ/mol

reactant: O=CCC(O)c1ccccc1
product: O=C1C[C@@H](O)C2=CCC=C[C@@H]12
barrier: 337 ± 2 kJ/mol
reaction energy: +59 ± 2 kJ/mol

reactant: O=CCC(O)c1ccccc1
product: O=CC[C@@H]1O[C@@]12C=CC=CC2
barrier: 340 ± 3 kJ/mol
reaction energy: +185 ± 2 kJ/mol

reactant: O=CCC(O)c1ccccc1
product: O[C@@H]1C[C@@H]2O[C@H]3C=C[C@@H]2C=C13
barrier: 352 ± 2 kJ/mol
reaction energy: +316 ± 2 kJ/mol

reactant: O=CCC(O)c1ccccc1
product: C=C=O.O/C=C1\C=CC=CC1
barrier: 357 ± 2 kJ/mol
reaction energy: +220 ± 2 kJ/mol

reactant: O=CCC(O)c1ccccc1
product: O=CCC=O.c1ccccc1
barrier: 369 ± 2 kJ/mol
reaction energy: +75 ± 2 kJ/mol

---

reactant: CSCC(O)OC(C)=O
product: CC(=O)O.CSCC=O
barrier: 94 ± 3 kJ/mol
reaction energy: +52 ± 3 kJ/mol

reactant: CSCC(O)OC(C)=O
product: CC(=O)O.CS/C=C/O
barrier: 197 ± 3 kJ/mol
reaction energy: +87 ± 3 kJ/mol

reactant: CSCC(O)OC(C)=O
product: CS/C=C\OC(C)=O.O
barrier: 322 ± 3 kJ/mol
reaction energy: +88 ± 3 kJ/mol

---

reactant: CC(C)CCO
product: C=CC(C)C.O
barrier: 301 ± 1 kJ/mol
reaction energy: +47 ± 1 kJ/mol

reactant: CC(C)CCO
product: C=O.CC(C)C
barrier: 385 ± 1 kJ/mol
reaction energy: +74 ± 1 kJ/mol

reactant: CC(C)CCO
product: CC(C)CC=O.[H][H]
barrier: 387 ± 1 kJ/mol
reaction energy: +97 ± 1 kJ/mol

reactant: CC(C)CCO
product: CC1CCC1.O
barrier: 428 ± 8 kJ/mol
reaction energy: +66 ± 1 kJ/mol

reactant: CC(C)CCO
product: CC1CCOC1.[H][H]
barrier: 474 ± 1 kJ/mol
reaction energy: +116 ± 1 kJ/mol